[R]CC(=N)OCCF: calculated barriers against R (electronic energies, gas phase; products apart; closed-shell steps only; lowest routes found; ±0.8 kcal/mol)

R = methoxy: COCC(=N)OCCF → COCC#N.OCCF

| R | barrier (kcal/mol) | reaction energy (kcal/mol) |
|---|---|---|
| H | 63 | 10 |
| tert-butyl | 65 | 9 |
| 4-fluorophenyl | 66 | 12 |
| trifluoromethyl | 68 | 13 |
| methoxy | 69 | 14 |